Calculated reactions and barriers (gas phase, no zero-point energy; relative to the pair in contact; products in contact; ±0.5 kcal/mol)

C=[N+]([O-])[O-:3].C[CH2:1][Cl:2] → C=[N+]([O-])[O:3][CH2:1]C.[Cl-:2] (substitution at carbon): broken C1-Cl2; formed C1-O3; barrier 17.2 kcal/mol, ΔE -11.0 kcal/mol

C=[N+]([O-])[O-:4].[CH3:1][CH2:2][Cl:3] → C=[N+]([O-])[OH:4].[CH2:1]=[CH2:2].[Cl-:3] (loss of chloride): broken C1-H5, C2-Cl3; formed H5-O4; barrier 27.4 kcal/mol, ΔE -8.6 kcal/mol

[CH3:1][CH2:2][Cl:3].[O-][N+]([O-])=[CH2:4] → O=[N+]([O-])[CH3:4].[CH2:1]=[CH2:2].[Cl-:3] (loss of chloride): broken C1-H5, C2-Cl3; formed H5-C4; barrier 29.8 kcal/mol, ΔE -13.6 kcal/mol